Loss of hydrogen cyanide, calculated (gas phase, electronic energies; products apart; closed-shell steps only; from a machine-learned potential)

reaction energy, barrier in kJ/mol
N=C1[C@H]2ON=C[C@@]12N → C#N.N=C=C(N)C=O: -130 ± 2, 140 ± 3
C=NC(O)(/C=C\N)CC → C#N.CC/C(O)=C/CN: 19 ± 3, 211 ± 3
C=C(C)/C(C)=C/OC#N → C#N.C=C(C)C(=C)C=O: 9 ± 3, 259 ± 3
CC#CC1(C#N)CCC1 → C#N.C=C=C=C1CCC1: 161 ± 3, 336 ± 3
C/C=C(/C=N)C(C)F → C#N.C/C=C\C(C)F: 59 ± 2, 440 ± 9
CO/C(C=N)=C\Cl → C#N.CO/C=C\Cl: 50 ± 2, 442 ± 9